Isomers, calculated energies in kcal/mol (gas phase, no zero-point energy; best shapes found; ±0.6 kcal/mol)

isomer,energy
CC(=S)C#CCCO,0.0
C=C(C#CC)SCO,3.8
C=C=C=C(C)SCO,10.5
CC1C#CCOCS1,18.0

---

isomer,energy
CC(=O)Cc1cccc(OO)c1,0.0
O=C1CC2=C[C@H](OO)C=C[C@H]2C1,19.7
CC(=O)CC1=CC2(CC=C1)OO2,26.4
C[C@H]1C=C2C=C(OO)C=C[C@H]2O1,33.8

---

isomer,energy
COC1=CCC1(Cl)CO,0.0
C=C/C(OC)=C(/Cl)CO,0.4
C=[O+][C-]1CCC1(Cl)CO,46.8

---

isomer,energy
C[C@H](N)[C@@](N)(Cl)C=N,0.0
C[C@H](N)[C@](N)(Cl)C=N,0.6
N=CC[C@H](N)[C@H](N)Cl,1.6
N[C@H]1C[C@H](N)C1(N)Cl,4.6